Isomers, calculated energies in kJ/mol (electronic energies, gas phase; best shapes found; machine-learned potential, ±2 kJ/mol)

| isomer | energy |
|---|---|
| NC1CCC=NC1 | 0 |
| C=C/N=C/C(C)N | 65 |
| C=CN/C=C(\C)N | 73 |
| C[C@H](N)[C@@H]1CC=N1 | 92 |
| C/C=N/[C@H]1C[C@@H]1N | 96 |
| C/C=N/[C@H]1N[C@@H]1C | 97 |
| C=C/N=[C-]/C(C)[NH3+] | 330 |

| isomer | energy |
|---|---|
| CC(=N)C#CCN | 0 |
| C=C(N)C#CCN | 16 |
| CC(=N)/C=C1\CN1 | 21 |
| CC(N)=C=C=CN | 29 |
| CC(N)=C=C1CN1 | 106 |

| isomer | energy |
|---|---|
| CC1=C(N=C=O)OCC1 | 0 |
| C=C1CCOC(=O)C1=N | 16 |
| C=C1CCO/C1=N/C=O | 50 |
| C=C1CCOC12NC2=O | 168 |
| C=C(CCO)C1=NC1=O | 198 |

| isomer | energy |
|---|---|
| C#C[C@H]1CC=C(C)[C@@H]1F | 0 |
| C=C1[C@@H]2[C@@H](F)C(C)=C[C@H]12 | 16 |
| C=C[C@@]1(C)C=C=C[C@H]1F | 215 |